Calculated relative energies of isomers, kcal/mol (gas phase, electronic energies; best shapes found; from a machine-learned potential, ±0.6 kcal/mol)

CC=C=NCCC=S  0.0
C=CCSN=C=CC  6.2
CC#CN1CCCS1  7.1

CC1=N/C(=C/S)CC1  0.0
CC1=NC2(CC1)CS2  1.2
CC1=NC(CS)=CC1  1.3
C=C1CCC(CS)=N1  3.6
C=C1CC/C(=C\S)N1  7.3
C=C(CC)/N=C1/CS1  28.6

C=C1OP1F  0.0
C=PC(=O)F  7.5
FC12CP1O2  40.0

C[C@@H]1C(=S)ON[C@@]1(C)O  0.0
C/C(O)=C(/C)C(=S)ON  12.4
CC(=O)/C(C)=C(/S)ON  18.1
C=C(O)/C(C)=C(\S)ON  30.6